Calculated reactions (gas phase, no zero-point energy; ±0.6 kcal/mol)

[N-]=[N+](N)/N=C(\[O-])CCl
- NC(=O)CCl.[N-]=[N+]=[N-]: Ea = 22.6 kcal/mol